Calculated start, saddle point and product (electronic energies, gas phase; from a machine-learned potential, ±0.03 eV)

C=C/C=N/CC1CO1 → C=C/C=N/C=C\CO

Start (Å)
C 0.012 -1.028 0.481
N -0.257 -0.298 -0.528
C -1.362 0.624 -0.388
C 1.100 -1.997 0.449
C 1.390 -2.767 1.501
C -1.001 2.020 -0.830
C 0.381 2.440 -1.050
O -0.495 2.170 -2.151
H -0.559 -0.960 1.414
H -2.180 0.273 -1.021
H -1.732 0.673 0.645
H 1.661 -2.060 -0.474
H 2.197 -3.484 1.475
H 0.819 -2.695 2.418
H -1.729 2.775 -0.553
H 1.168 1.710 -0.921
H 0.650 3.481 -0.927

Saddle point (Å), 2.54 eV above the start
C 0.037 -1.010 0.791
N 0.188 0.029 0.059
C -0.894 0.926 -0.036
C 1.093 -1.997 0.921
C 0.968 -3.088 1.686
C -0.633 2.227 -0.554
C 0.196 2.288 -1.762
O -1.058 1.916 -2.340
H -0.889 -1.194 1.346
H -1.275 0.971 -1.363
H -1.728 0.810 0.650
H 2.000 -1.803 0.362
H 1.763 -3.811 1.774
H 0.058 -3.275 2.242
H -1.253 3.077 -0.319
H 0.972 1.533 -1.833
H 0.519 3.270 -2.088

Product (Å), -0.70 eV from the start
C 0.182 -0.900 1.070
N 0.151 -0.022 0.138
C -0.824 0.972 0.247
C 1.140 -1.990 1.049
C 1.162 -2.932 1.999
C -0.949 1.952 -0.659
C -0.097 2.096 -1.878
O -0.883 2.031 -3.066
H -0.516 -0.865 1.914
H -1.287 1.162 -3.094
H -1.499 0.927 1.102
H 1.835 -2.003 0.221
H 1.873 -3.743 1.975
H 0.460 -2.908 2.823
H -1.741 2.678 -0.527
H 0.688 1.341 -1.879
H 0.368 3.080 -1.897

Bond lengths, start to saddle to product (Å; atoms in order): C3–H10 1.09, 1.38, 3.38; C6–O8 1.42, 1.86, 2.41; O8–H10 2.78, 1.38, 0.96